Lowest calculated barriers found (electronic energies, gas phase; reactants and products apart; from a machine-learned potential)

Start: N=C(O)CCCO
→ NC(=O)CCCO: barrier 32.7 ± 0.5 kcal/mol, reaction energy -13.9 ± 0.5 kcal/mol  ([1,3] hydrogen shift)
→ NC1(O)CCCO1: barrier 45.2 ± 0.5 kcal/mol, reaction energy -4.7 ± 0.5 kcal/mol
→ N=C1CCCO1.O: barrier 62.2 ± 0.5 kcal/mol, reaction energy +4.1 ± 0.5 kcal/mol  (loss of water)
→ CCCO.N=C=O: barrier 84.9 ± 0.5 kcal/mol, reaction energy +4.6 ± 0.5 kcal/mol  (loss of isocyanic acid)
→ C=O.CCC(=N)O: barrier 93.9 ± 0.5 kcal/mol, reaction energy +18.2 ± 0.5 kcal/mol  (loss of formaldehyde)
Start: C=CC(Br)CO.CSC(=O)CS
→ CSC(O)(CS)C/C=C(/Br)CO: barrier 42.9 ± 0.9 kcal/mol, reaction energy -5.3 ± 0.9 kcal/mol  (addition)
→ CSC(=O)CSCCC(Br)CO: barrier 52.5 ± 0.8 kcal/mol, reaction energy -23.2 ± 0.8 kcal/mol  (addition)
Start: O=[N+]([O-])C1CN=NN1
→ O=NO.c1c[nH]nn1: barrier 32.1 ± 0.6 kcal/mol, reaction energy -7.6 ± 0.6 kcal/mol
→ C1=NN=NC1.O=NO: barrier 32.9 ± 0.6 kcal/mol, reaction energy +15.8 ± 0.6 kcal/mol
→ O=NOC1CN=NN1: barrier 44.9 ± 0.7 kcal/mol, reaction energy -0.2 ± 0.6 kcal/mol  ([1,2] shift of a group)
→ N#N.N=CC[N+](=O)[O-]: barrier 49.6 ± 2.1 kcal/mol, reaction energy -42.0 ± 0.6 kcal/mol  (loss of nitrogen)
Start: CC1C=C(O)PNC1
→ C/C=C/C(O)=P.C=N: barrier 53.7 ± 0.6 kcal/mol, reaction energy +39.9 ± 0.6 kcal/mol  (retro-[4+2] cycloaddition)
→ CC1C=C([O-])[PH2]=[NH+]C1: barrier 54.4 ± 0.6 kcal/mol, reaction energy +27.9 ± 0.6 kcal/mol  ([1,3] hydrogen shift)
→ CC1C=C=PNC1.O: barrier 73.9 ± 0.6 kcal/mol, reaction energy +44.9 ± 0.6 kcal/mol  (loss of water)
→ CC(C=N)CC(O)=P: barrier 74.3 ± 0.6 kcal/mol, reaction energy +12.2 ± 0.6 kcal/mol
→ C.OC1=PNCC=C1: barrier 74.5 ± 0.6 kcal/mol, reaction energy +14.6 ± 0.6 kcal/mol  (loss of methane)
→ CC1C#CPNC1.O: barrier 81.6 ± 0.6 kcal/mol, reaction energy +47.5 ± 0.6 kcal/mol  (loss of water)
Start: C/C(O)=N/C#CCN
→ CC(=O)N=C=CCN: barrier 27.3 ± 0.6 kcal/mol, reaction energy -9.2 ± 0.6 kcal/mol  ([1,5] hydrogen shift)
Start: CN(C#N)C(N)CS
→ CN=C=N.N=CCS: barrier 41.0 ± 0.6 kcal/mol, reaction energy +22.7 ± 0.6 kcal/mol
→ CN=C=N.N/C=C\S: barrier 45.0 ± 0.6 kcal/mol, reaction energy +21.1 ± 0.6 kcal/mol
→ CN(C#N)C=N.[CH2-][SH2+]: barrier 76.6 ± 0.6 kcal/mol, reaction energy +78.6 ± 0.6 kcal/mol
→ C=S.CN(C#N)CN: barrier 85.5 ± 0.6 kcal/mol, reaction energy +29.4 ± 0.6 kcal/mol
→ CN1C(=N)NC1CS: barrier 86.2 ± 0.6 kcal/mol, reaction energy +5.1 ± 0.6 kcal/mol
Start: C=C(C)OCC1CP1
→ C=CCPCC(C)=O: barrier 41.0 ± 0.6 kcal/mol, reaction energy -23.4 ± 0.6 kcal/mol
→ C=CCPOC(=C)C: barrier 51.5 ± 0.6 kcal/mol, reaction energy -15.6 ± 0.6 kcal/mol
→ C=C(C)O/C=C/CP: barrier 61.8 ± 0.6 kcal/mol, reaction energy 0.0 ± 0.6 kcal/mol
→ C=CPCCC(C)=O: barrier 69.1 ± 0.6 kcal/mol, reaction energy -20.2 ± 0.6 kcal/mol
→ C#CC.OCC1CP1: barrier 78.5 ± 0.6 kcal/mol, reaction energy +29.2 ± 0.6 kcal/mol
Start: C=CC(O)(SC)C(C)=O
→ C/C=C(\O)C(C)=O.C=S: barrier 37.0 ± 0.6 kcal/mol, reaction energy +17.7 ± 0.6 kcal/mol
→ C=C/C(O)=C(/C)O.C=S: barrier 46.8 ± 0.6 kcal/mol, reaction energy +37.7 ± 0.6 kcal/mol
→ C=CC(=O)C(C)=O.CS: barrier 47.1 ± 0.6 kcal/mol, reaction energy +14.8 ± 0.6 kcal/mol  (loss of methanethiol)
→ C=CC(O)(SC)C(=C)O: barrier 74.8 ± 0.6 kcal/mol, reaction energy +13.4 ± 0.6 kcal/mol  ([1,3] hydrogen shift)